Calculated reactions and barriers (electronic energies, gas phase; products apart; machine-learned potential, ±0.02 eV)

reactant: CC[C@@H](C)[C@@H:1]([NH2:2])[S:3]C
product: CCC(C)[CH:1]=[NH:2].C[SH:3]
bonds: broken C1–S3, N2–H4; formed S3–H4
reaction energy: 0.82 eV
barrier: 2.24 eV

reactant: CC[C@@H:1](C)[C@@H:2](N)[S:3]C
product: CC/[C:1](C)=[CH:2]\N.C[SH:3]
bonds: broken C1–H4, C2–S3; formed S3–H4
reaction energy: 0.85 eV
barrier: 2.44 eV

reactant: CC[C@@H](C)[C@@H]([NH2:1])[S:2][CH3:3]
product: CC[C@@H](C)[C@@H]([NH2+:1][CH3:3])[S-:2]
bonds: broken S2–C3; formed N1–C3
reaction energy: 1.05 eV
barrier: 3.12 eV

reactant: CC[C@@H:1](C)[C@H:2](SC)[NH2:3]
product: CC/[C:1](C)=[CH:2]/SC.[NH3:3]
bonds: broken C1–H4, C2–N3; formed N3–H4
reaction energy: 0.58 eV
barrier: 3.32 eV

reactant: CC[C@@H:1](C)[C@H:2](SC)[NH2:3]
product: CC[CH2:1]C.CS[CH:2]=[NH:3]
bonds: broken C1–C2, N3–H4; formed C1–H4
reaction energy: 0.67 eV
barrier: 4.42 eV